Easiest computed reactions found for CBr, by partner (electronic energies, gas phase; relative to the pair in contact; products in contact)

| partner | products | barrier (kcal/mol) | reaction energy (kcal/mol) |
|---|---|---|---|
| chloride | CCl.[Br-] | 8.8 ± 0.2 | -6.6 ± 0.3 |
| acetate | COC(C)=O.[Br-] | 8.9 ± 0.6 | -16.8 ± 0.4 |
| nitrite | CON=O.[Br-] | 9.1 ± 0.6 | -14.4 ± 0.5 |
| borohydride | B.C.[Br-] | 10.9 ± 0.3 | -19.2 ± 0.3 |